Isomers by computed energy, kcal/mol (gas phase, no zero-point energy; best shapes found)

CC(C)C(=O)CC(=O)B(O)O < CC(C)C(=O)/C=C(/O)B(O)O < CC(C)=C(O)CC(=O)B(O)O < CC(C)C(=O)CC1(O)OB1O
0.0, 5.2 ± 0.8, 9.8 ± 0.8, 35.7 ± 0.8

O=C(Br)CC(=O)C(=O)O < O=C(Br)/C=C(/O)C(=O)O < O=C1CC(O)(Br)OC1=O < O=C(O)C(=O)/C=C(/O)Br < O=C1C=C(Br)OC1(O)O
0.0, 5.2 ± 0.7, 7.8 ± 0.6, 15.7 ± 0.6, 18.8 ± 0.6

B/C=C(\NC)C(=O)C=C < BCC1(NC)C=CC1=O < B/C=C(\NC)C1(O)C=C1
0.0, 19.6 ± 0.7, 41.2 ± 0.7

OCNC(CO)ONO < OCC(CNO)ONO < [O-][NH2+]CC(CO)ONO
0.0, 33.7 ± 0.6, 46.8 ± 0.6

CCC1CC=C(O)C1=O < CC/C=C1/OCCC1=O < C/C=C/C(=O)/C(O)=C\C < C=CC(=O)/C(O)=C\CC < C=C/C(O)=C(O)/C=C\C
0.0, 17.1 ± 0.4, 22.4 ± 0.4, 24.7 ± 0.4, 34.4 ± 0.4

COCC(=O)/C=C(\O)C(N)=O < COCC(=O)CC(=O)C(N)=O < COCC1=CC(=O)C(N)(O)O1 < CO/C=C1\CC(=O)C(N)(O)O1
0.0, 2.6 ± 0.8, 16.4 ± 0.8, 25.6 ± 0.8